Calculated reaction energies (gas phase, no zero-point energy; products apart; ±1.3 kJ/mol)

Start: C[C@H](O)[C@H](O)C(O)O
→ C[C@H](O)[C@H](O)C=O.O: ΔE 58 kJ/mol  (loss of water)
→ C/C=C(\O)C(O)O.O: ΔE 64 kJ/mol  (loss of water)
→ C/C(O)=C/C(O)O.O: ΔE 44 kJ/mol  (loss of water)
→ CC(O)/C(O)=C\O.O: ΔE 99 kJ/mol  (loss of water)
→ C[C@H](O)[C@H](O)C(=O)O.[H][H]: ΔE 53 kJ/mol  (loss of hydrogen)
→ CC(O)C=C(O)O.O: ΔE 69 kJ/mol  (loss of water)
→ CCO.O=CC(O)O: ΔE 108 kJ/mol  (loss of ethanol)
→ CC=O.OCC(O)O: ΔE 81 kJ/mol  (loss of acetaldehyde)